Calculated reactions, lowest barriers found (gas phase, electronic energies; relative to the pair in contact; products in contact; ±0.5 kcal/mol)

Reactant: COCCl.[BH4-]
Product: B.COC.[Cl-]
Reaction energy: -8 kcal/mol
Barrier: 17 kcal/mol

---

Reactant: C=[O+]C.FCCl
Product: C[O+](CF)CCl
Reaction energy: -2 kcal/mol
Barrier: 36 kcal/mol

Reactant: C=[O+]C.FCCl
Product: C/[O+]=C\F.CCl
Reaction energy: -9 kcal/mol
Barrier: 42 kcal/mol

Reactant: C=[O+]C.FCCl
Product: C.C=O.F[CH+]Cl
Reaction energy: 32 kcal/mol
Barrier: 65 kcal/mol

---

Reactant: O=[N+]([O-])c1ccc(CCl)cc1.[OH-]
Product: O.[O-][N+]([O-])=C1C=C=C(CCl)C=C1
Reaction energy: 3 kcal/mol
Barrier: 6 kcal/mol

Reactant: O=[N+]([O-])c1ccc(CCl)cc1.[OH-]
Product: O=[N+]([O-])c1ccc(CO)cc1.[Cl-]
Reaction energy: -40 kcal/mol
Barrier: 8 kcal/mol